Calculated reaction energies (gas phase, electronic energies; from a machine-learned potential, ±3 kJ/mol)

C/C=C/[C@@H](C)[C@@]1(N)CO1

| product | reaction energy (kJ/mol) |
|---|---|
| C/C=C/C(C)C(=N)CO | -56 |
| C/C=C/C(C)C(=N)OC | -64 |